Isomers, calculated energies in eV (gas phase, electronic energies; best shapes found; machine-learned potential, ±0.02 eV)

isomer,energy
NCC#C/C(O)=C/S,0.00
N=CC#CC(O)CS,0.18
NCC#CC1(O)CS1,0.25
NC=C=C=C(O)CS,0.32

isomer,energy
O=C(N=C=S)OCF,0.00
O=C=NC(=S)OCF,0.32
O=C=N[C]SOCF,2.48

isomer,energy
C[C@H]1ONC[C@@]1(C)C=S,0.00
C=NOC(C)/C(C)=C\S,0.23
C=CONC/C(C)=C/S,0.75
C[C@H]1O[NH+]=C[C@@]1(C)C[S-],1.70

isomer,energy
N#CNCC(F)F,0.00
N=C=NCC(F)F,0.14
N=C=NC(F)CF,0.35
N=C(F)N1CC1F,0.85